Computed reactions and their energies (gas phase, no zero-point energy; products apart; machine-learned potential, ±0.7 kcal/mol)

reactant: C/C(=C\S)N(C)C[CH:1]([OH:2])[SH:3]
product: C/C(=C\S)N(C)C[CH:1]=[S:3].[OH2:2]
bonds: broken C1–O2, S3–H4; formed O2–H4
reaction energy: 14 kcal/mol

reactant: CN(CC(O)S)/[C:1](C)=[CH:2]/[SH:3]
product: CN(C[C@@H](O)S)[C@:1]1(C)[CH2:2][S:3]1
bonds: broken S3–H4; formed C1–S3, C2–H4
reaction energy: 2 kcal/mol

reactant: C/C(=C\S)N(C)C[CH:1]([OH:2])[SH:3]
product: C/C(=C\S)N(C)C[CH:1]=[O:2].[SH2:3]
bonds: broken C1–S3, O2–H4; formed S3–H4
reaction energy: 14 kcal/mol

reactant: C/C(=C\S)N(C)[CH2:1][CH:2](O)[SH:3]
product: C/C(=C\S)N(C)[CH3:1].O[CH:2]=[S:3]
bonds: broken C1–C2, S3–H4; formed C1–H4
reaction energy: 12 kcal/mol

---

reactant: C/[N:1]=C(CF)/C(O)=C(/C=S)[CH3:2]
product: C[NH:1]/C(CF)=C(/O)C(C=S)=[CH2:2]
bonds: broken C2–H3; formed N1–H3
reaction energy: 11 kcal/mol

reactant: C/C(C=S)=C(O)\C(=N\[CH3:1])[CH2:2][F:3]
product: C/C(C=S)=C(/O)C(N=[CH2:1])=[CH2:2].[FH:3]
bonds: broken C1–H4, C2–F3; formed F3–H4
reaction energy: 7 kcal/mol

reactant: C/C(=C(O)\C(CF)=[N:1]\C)[CH:2]=S
product: CC(/C(O)=C(/CF)[NH:1]C)=[C:2]=S
bonds: broken C2–H3; formed N1–H3
reaction energy: 12 kcal/mol